Isomers by computed energy, kJ/mol (gas phase, no zero-point energy; best shapes found; ±3 kJ/mol)

CC1C[S+](C)OC(C)(C)C1  0
C[S+]1CC(C)(C(C)(C)C)O1  85
C[C+](CS(C)=O)C(C)(C)C  151
CC(C)(C)C(C)(C)C[S+]=O  194

---

CC[C@H]1[C@@H](O)CC[C@@]1(C)N  0
CC[C@@H](C=O)[C@](C)(N)CC  33
CCCC(C)(N)CCC=O  36
CC/C(=C/O)C(C)(N)CC  75

---

N=CCC=C=NC(=O)Br  0
C=CC1=CNOC(Br)=N1  125
BrC1=NC2=CCC2NO1  176
BrC1[N-]C2=CCC2=[NH+]O1  287

---

C[C@@H]1CCCC[C@@]1(N)N=C=S  0
CC1CCCCC12NC(=S)N2  43
CCCCC(C)C(=N)N=C=S  65
C=CCCCC/C(N)=N/C=S  114
C=CCCC(C)/C([NH3+])=N\[C-]=S  340

---

C[SiH]1N=CCP1  0
CC1=N[SiH2]PC1  24
C[SiH2]PCC#N  75
C[SiH2]/N=C1/CP1  156
C[SiH2]P1CC1=N  176

---

NC1=CCC(C=O)=N1  0
NC1=NC(=C=O)CC1  18
N=C1CCC(=C=O)N1  49
CCC(=C=O)N=C=N  98

---

CC(=O)C(CO)NCO  0
C/C(O)=C(/CO)NCO  50
C=C(O)C(CO)NCO  50
C[C@@]1(O)OC[C@H]1NCO  64
C[C@@]1(O)[C@H](CO)N1CO  87

---

N=C(N)Cc1ccco1  0
N=C1CC2(CC=CO2)N1  92
NC1=NC2(C=CCO2)C1  106
N=C(N)CC=C=CC=O  126

---

CC1CN=C(N)C1  0
CC/C=C/C(=N)N  51
N=C(N)CC1CC1  87
NC(N)=CC1CC1  121
[NH-]/C([NH3+])=C/C1CC1  303

---

CC(Cl)C(=N)N  0
N=C(N)CCCl  6
NC(N)=CCCl  34